Isomers by computed energy, kcal/mol (gas phase, electronic energies; best shapes found)

| isomer | energy |
|---|---|
| CC1=C([O-])C[NH+]=[PH]=C1 | 0.0 |
| CC1=C(O)CNP=C1 | 2.5 ± 0.6 |
| CC1=C([O-])C[NH+]=PC1 | 34.7 ± 2.1 |
| C=C1[C@H]2PNC[C@@]12O | 36.6 ± 0.6 |

| isomer | energy |
|---|---|
| O=C(F)/N=C/C1CC1 | 0.0 |
| O/C(F)=N\[C@@H]1[C@H]2C[C@H]21 | 35.9 ± 0.6 |
| O[C@]1(F)N=C[C@H]2C[C@@H]21 | 66.6 ± 0.6 |